Reactions found by calculation (gas phase, electronic energies; products apart; machine-learned potential)

C[C:1]1(P)[CH2:2]C=C(F)[O:3][CH2:4]1>>C[C:1](P)=[CH2:4].FC(C=[CH2:2])=[O:3]
broken C1–C2, O3–C4
Ea = 2.02 ± 0.03 eV   ΔE = 0.57 ± 0.03 eV

CC1([PH2:1])CO[C:3](F)=[CH:2]C1>>C[C@@]12CO[C@@:3](F)([PH:1]1)[CH2:2]C2
broken P1–H4; formed P1–C3, C2–H4
Ea = 2.33 ± 0.03 eV   ΔE = -0.37 ± 0.03 eV

CC1([PH2:1])CO[C:3](F)=[CH:2]C1>>C[C@]12CO[C@H:3](F)[C@H:2](C1)[PH:1]2
broken P1–H4; formed P1–C2, C3–H4
Ea = 2.56 ± 0.09 eV   ΔE = -0.15 ± 0.03 eV

FC1=CC[C:2]([CH3:1])([PH2:3])CO1>>FC1=CC[C:2](=[CH2:1])CO1.[PH3:3]
broken C1–H4, C2–P3; formed P3–H4
Ea = 3.10 ± 0.09 eV   ΔE = 1.16 ± 0.03 eV

C[C:1]1([PH2:2])CO[C:4](F)=C[CH2:3]1>>C[C:1](CO[CH:4](F)C=[CH2:3])=[PH:2]
broken C1–C3, P2–H5; formed C4–H5
Ea = 3.20 ± 0.03 eV   ΔE = 0.88 ± 0.03 eV